Calculated relative energies of isomers, kcal/mol (gas phase, electronic energies; best shapes found; from a machine-learned potential, ±0.6 kcal/mol)

CC(=O)C1(CC#N)C=C([O-])OC1=O < CC([O-])(CC#N)C1=CC(=O)OC1=O < [C-]#[N+]CC1(C(C)=O)C=C([O-])OC1=O
0.0, 16.1, 23.3

FCC1=NOCNO1 < C=NO/C(CF)=N\O < O=N/C(=C/F)CNO < O=[N+]=C(CF)CN[O-] < O=NC1(CF)CNO1
0.0, 2.9, 18.9, 26.5, 31.7

CC[C@]12CS[C@H]1CCO2 < CCC1(CS)C=CCO1 < CCCC1(S)C=CCO1 < CC/C(=C/CC=O)CS < C/C=C(\C=C/CO)CS
0.0, 6.5, 7.0, 8.2, 19.4

N=C1CC(=O)SCC1=O < CC1(N=C=O)SCC1=O < O=C1CC2(N1)SCC2=O < O=C1CSC12CC(O)=N2 < O=C1CC(C(=O)CS)=N1 < O=C1C=C(C(=O)CS)N1 < O=C1C[C@]2(N1)O[C@]21CS1
0.0, 4.2, 11.2, 27.0, 27.2, 33.5, 43.0